Isomers by computed energy, kcal/mol (electronic energies, gas phase; best shapes found; from a machine-learned potential, ±0.7 kcal/mol)

N#CC1=CC(Br)CCC=N1  0.0
N#CC1=NC[C@H]2C[C@@H](Br)[C@@H]12  3.1
C=CC/N=C(C#N)\C=C\Br  24.5
N=C=C1N=C[C@H]2C[C@@H](Br)[C@@H]12  27.1